Lowest calculated barriers found (gas phase, no zero-point energy; reactants and products apart; closed-shell steps only; machine-learned potential)

product, reaction energy, barrier (kcal/mol)

CC1(C)CCCN1CP
C=C(C)CCCNCP	14.1 ± 0.6	68.3 ± 0.7
CC1(C)CCCCN1P	-12.0 ± 0.6	103.4 ± 2.2
CC12CCCN1CPC2.[H][H]	12.7 ± 0.6	105.4 ± 0.6

* * *

C=C[C@H]1COC[C@H]1S
C[C@H]1S[C@@H]2COC[C@H]12	-8.3 ± 0.6	48.8 ± 2.1
C1C[C@H]2COC[C@H]2S1	-20.7 ± 0.6	57.4 ± 2.1
C=CCCOCC=S	17.9 ± 0.6	73.6 ± 0.6
C=CC(CO)C(=C)S	7.8 ± 0.6	82.1 ± 0.6
C=CC(=C)C(S)CO	5.3 ± 0.6	83.2 ± 0.6

* * *

CC(=N)CCF.O=C=C[SiH3]
C/C(=C/CF)N/C(O)=C\[SiH3]	-6.0 ± 0.7	36.9 ± 0.7
C/C(=C\CF)NC(=O)C[SiH3]	-24.8 ± 0.7	47.4 ± 0.7